Isomers, calculated energies in kcal/mol (electronic energies, gas phase; best shapes found; from a machine-learned potential, ±0.6 kcal/mol)

isomer,energy
N#CCC(C=N)OC(F)(F)F,0.0
N#CC[C@H]1N[C@@H]1OC(F)(F)F,13.6
N=C=C[C@H]1N[C@@H]1OC(F)(F)F,38.8
FC(F)(F)O[C@]12N[C]C[C@H]1N2,53.2
FC(F)(F)O[C@@H]1[C@H]2C[C]NN21,67.4

isomer,energy
C=CC1(C)CCC(=N)C1=C,0.0
C=CC(C)(CC)C(=C)C#N,1.9
C=CC(C)(C=C)CCC#N,4.1

isomer,energy
CO/C=N/CSC=S,0.0
COCC(=N)SC=S,3.5
CO[C@H]1N[C@H]1SC=S,19.4
COC1[CH-][S+]2SC2N1,24.6

isomer,energy
C[SiH](/C=C\C(=O)O)OC#N,0.0
C=C[SiH](C)C(=O)ON=C=O,77.8
C[Si@H]1C=C[C@]1(O)ON=C=O,98.0

isomer,energy
CC(=S)C(C=O)C=O,0.0
C=C(/C=C/O)SC=O,2.3
C=C(S)C(C=O)C=O,4.6
C=C1S[C@H](O)[C@H]1C=O,6.2

isomer,energy
C/C(N)=C\c1ccco1,0.0
C/C=N/Cc1ccco1,8.3
C=CC(N)c1ccco1,11.5
C[C@H]1N[C@H]1c1ccco1,18.1
C[CH-]/[NH+]=C/c1ccco1,31.0
C1=C[C@@]2(C[C@H]3N[C@H]32)OC1,44.4

isomer,energy
CS/C=C/N[Si](C)(C)C,0.0
CS[C@H]1N[Si](C)(C)[C@@H]1C,5.6
CS[C@H]1N[C@@H]1[Si](C)(C)C,30.0

isomer,energy
CC(=O)OCNS,0.0
CC1(CNS)OO1,81.8
C=C(CNS)OO,89.0

isomer,energy
C=CCC(=N)CC1CCC1,0.0
C=CCC/N=C/C1CCC1,6.9
C=CC/C=N/CC1CCC1,7.0
C=CC[C@H]1N[C@@H]1C1CCC1,17.2

isomer,energy
C/N=N/C(=C=O)CF,0.0
C=NNC#COCF,40.7
C/N=N/C#COCF,43.5